Lowest calculated barriers found (electronic energies, gas phase; products apart; closed-shell steps only)

# C=NC(=O)SN=O
  O=C=NCON=S   activation energy 19 ± 1 kcal/mol, ΔE -4 ± 1 kcal/mol  ([3,3] sigmatropic shift)
  C=NC(=O)ON=S   activation energy 23 ± 1 kcal/mol, ΔE 5 ± 1 kcal/mol  ([1,3] shift of a group)
  O=C=NCSN=O   activation energy 35 ± 1 kcal/mol, ΔE -16 ± 1 kcal/mol  ([1,3] shift of a group)


# C[C@@]1(Br)C(=O)[C@H](O)[C@H]1Cl
  C[C@]1(Br)[C@H](Cl)[C@]1(O)C=O   activation energy 41 ± 1 kcal/mol, ΔE 9 ± 1 kcal/mol
  CC(Br)=C=O.O/C=C/Cl   activation energy 51 ± 1 kcal/mol, ΔE 31 ± 1 kcal/mol  (retro-[2+2] cycloaddition)
  C[C@@]1(C(=O)Br)[C@H](O)[C@H]1Cl   activation energy 59 ± 1 kcal/mol, ΔE 0 ± 1 kcal/mol
  CC1(Br)C=C(O)C1=O.Cl   activation energy 60 ± 1 kcal/mol, ΔE 9 ± 1 kcal/mol  (loss of hydrogen chloride)
  Br.C=C1C(=O)[C@H](O)[C@H]1Cl   activation energy 60 ± 2 kcal/mol, ΔE 22 ± 1 kcal/mol  (loss of hydrogen bromide)
  Br.CC1=C(Cl)C(O)C1=O   activation energy 62 ± 2 kcal/mol, ΔE 15 ± 1 kcal/mol  (loss of hydrogen bromide)
  C[C@@]1(Br)C(O)=C(O)[C@H]1Cl   activation energy 71 ± 1 kcal/mol, ΔE 4 ± 1 kcal/mol


# FC(CS)N=S
  FC1CS[SH]=N1   activation energy 20 ± 2 kcal/mol, ΔE -5 ± 2 kcal/mol
  FC1CSSN1   activation energy 24 ± 2 kcal/mol, ΔE -34 ± 2 kcal/mol
  F/C=N\SCS   activation energy 47 ± 2 kcal/mol, ΔE -19 ± 2 kcal/mol  ([1,3] shift of a group)
  F/C(CS)=N/S   activation energy 52 ± 2 kcal/mol, ΔE -20 ± 2 kcal/mol  ([1,3] hydrogen shift)


# C[C@@]12CS[C@@H](C1)N2
  CC1(CS)CC=N1   activation energy 44 ± 1 kcal/mol, ΔE 8 ± 1 kcal/mol
  C=C(C)CSC=N   activation energy 51 ± 2 kcal/mol, ΔE 0 ± 1 kcal/mol
  CC1=CC(N)SC1   activation energy 65 ± 2 kcal/mol, ΔE -15 ± 1 kcal/mol


# C=CC(PO)C(=O)Cl
  C/C=C/C(=O)Cl.O=P   activation energy 30 ± 1 kcal/mol, ΔE 22 ± 1 kcal/mol
  C=C[C@@H](P=O)[C@@H](O)Cl   activation energy 37 ± 1 kcal/mol, ΔE 7 ± 1 kcal/mol
  C[C@@H]1[C@@H](C(=O)Cl)P1O   activation energy 43 ± 1 kcal/mol, ΔE -10 ± 1 kcal/mol
  C[C@@H]1[C@H](C(=O)Cl)P1O   activation energy 44 ± 1 kcal/mol, ΔE -9 ± 1 kcal/mol
  C=CC(=C=O)PO.Cl   activation energy 45 ± 1 kcal/mol, ΔE 19 ± 1 kcal/mol  (loss of hydrogen chloride)
  O=C(Cl)C1CCOP1   activation energy 65 ± 1 kcal/mol, ΔE -10 ± 1 kcal/mol


# CC1(Cl)SSCC1=S
  CC(=S)C(=S)CSCl   activation energy 34 ± 2 kcal/mol, ΔE 18 ± 1 kcal/mol
  C=C1SSCC1=S.Cl   activation energy 41 ± 1 kcal/mol, ΔE 15 ± 1 kcal/mol  (loss of hydrogen chloride)
  CC1(Cl)SSC=C1S   activation energy 59 ± 1 kcal/mol, ΔE 1 ± 1 kcal/mol  ([1,3] hydrogen shift)
  S=C1CSSC1CCl   activation energy 71 ± 1 kcal/mol, ΔE 0 ± 1 kcal/mol


# CC1=C(C)C(N)=CNO1
  CC(=O)/C(C)=C(/N)C=N   activation energy 6 ± 1 kcal/mol, ΔE -48 ± 1 kcal/mol  (ring opening)


# NN1CCNNC1
  C=NNCCNN   activation energy 70 ± 1 kcal/mol, ΔE 11 ± 1 kcal/mol
  NN1C[CH-]N[NH2+]C1   activation energy 76 ± 1 kcal/mol, ΔE 68 ± 1 kcal/mol  (hydrogen shift)
  N[NH+]1[CH-]CNNC1   activation energy 82 ± 1 kcal/mol, ΔE 58 ± 1 kcal/mol  ([1,2] hydrogen shift)